[R]CN=C=O with hydrogen cyanide (addition): computed barriers for 5 substituents R (gas phase, electronic energies; relative to separate molecules; closed-shell steps only; lowest routes found; machine-learned potential, ±0.6 kcal/mol)

R = methoxycarbonyl: C#N.COC(=O)CN=C=O → COC(=O)C(C=N)N=C=O

barrier, kcal/mol
C#N.CCCN=C=O → CCC(C=N)N=C=O: 93
C#N.O=C=NCCCO → N=CC(CCO)N=C=O: 93
C#N.COC(=O)CN=C=O → COC(=O)C(C=N)N=C=O: 87
C#N.NCN=C=O → N=CC(N)N=C=O: 93
C#N.O=C=NCCl → N=CC(Cl)N=C=O: 92